Computed reactions, easiest found (electronic energies, gas phase; reactants and products apart; closed-shell steps only; ±3 kJ/mol)

product, reaction energy, barrier (kJ/mol)

Start: C=CC(N)=C=O.CC/C=C/CN1NO1
CC[C@H]1CC=C(N)C(=O)[C@@H]1CN1NO1	-252	74  ([4+2] cycloaddition)
C=CC1=C([O-])[C@H](CC)[C@@H](CN2NO2)[NH2+]1	-85	75  ([3+2] cycloaddition)

---

Start: COC1(N)[BH2-][NH2+]1.N[Si]1(CS)CN1
CCN[Si@](N)(CS)O[C@]1(N)[BH2-][NH2+]1	-357	208

---

Start: CC(=O)C/N=C(\N)CCl
C/C(O)=C/NC(=N)CCl	25	261
C=C(N)/N=C/C(C)=O.Cl	99	297  (loss of hydrogen chloride)
C=C(O)C/N=C(\N)CCl	47	299  ([1,3] hydrogen shift)
CC(=O)CN=C=CCl.N	182	346  (loss of ammonia)
C.N/C(CCl)=N\C=C=O	124	370  (loss of methane)

---

Start: O=C1CN=C=C(F)C1CO
C=O.O=C1C=C(F)C=NC1	-125	167  (loss of formaldehyde)
C=O.OC1=CC(F)=C=NC1	130	176  (loss of formaldehyde)
O=C1CN=C[C@]2(F)OC[C@H]12	-169	187
C=C1C(=O)CN=C=C1F.O	32	224  (loss of water)